Reactions found by calculation (gas phase, no zero-point energy; products apart; ±0.5 kcal/mol)

CO[C:1](C)([O:2]C)[NH2:3]>>CO[C:1](C)=[NH:3].C[OH:2]
broken C1–O2, N3–H4; formed O2–H4
energy change 8.6 kcal/mol, barrier 50.1 kcal/mol

CO[C:1](N)([O:2]C)[CH3:3]>>CO[C:1](N)=[CH2:3].C[OH:2]
broken C1–O2, C3–H4; formed O2–H4
energy change 21.0 kcal/mol, barrier 53.7 kcal/mol

CO[C:1](C)([O:2][CH3:3])[NH2:4]>>CO[C:1](C)=[O:2].[CH3:3][NH2:4]
broken C1–N4, O2–C3; formed C3–N4
energy change -6.5 kcal/mol, barrier 71.4 kcal/mol

CO[C:1](OC)([CH3:2])[NH2:3]>>CO[C:1](OC)=[CH2:2].[NH3:3]
broken C1–N3, C2–H4; formed N3–H4
energy change 22.1 kcal/mol, barrier 73.4 kcal/mol

C[C:1](N)([O:2][CH3:3])[O:4]C>>C[C:1](N)=[O:2].C[O:4][CH3:3]
broken C1–O4, O2–C3; formed C3–O4
energy change -3.3 kcal/mol, barrier 73.7 kcal/mol